[R]C=C with ammonium (hydrogen transfer between molecules): computed barriers against R (gas phase, electronic energies; relative to the pair in contact; products in contact; lowest routes found)

R = amino: C=CN.[NH4+] → CC=[NH2+].N

barrier, reaction energy (eV)
amino: 0.34 ± 0.01, -0.04 ± 0.01
2-furyl: 0.64 ± 0.03, 0.36 ± 0.02
cyclopropyl: 0.69 ± 0.02, 0.60 ± 0.02
phenyl: 0.82 ± 0.03, 0.71 ± 0.03
dimethylphosphino: 1.03 ± 0.02, 0.43 ± 0.02